Loss of formic acid, calculated (gas phase, electronic energies; products apart; closed-shell steps only; machine-learned potential, ±2 kJ/mol)

(reaction energy, barrier; kJ/mol)
N=C=C(O)OC=O → N#C[C]O.O=CO: 127, 169
C=C(N)C(=C=CN)OCO → CC(N)=C=C=CN.O=CO: -5, 244
CO[C@@H](C)[C@H](C)C(O)O → CCC(C)OC.O=CO: 18, 356
N=C=C(O)OC=O → N=C=C=O.O=CO: 67, 109